Loss of formic acid, calculated (electronic energies, gas phase; closed-shell steps only)

(barrier; kcal/mol)
C[C@@H](Cl)[C@@H](Br)OCO | CC(Cl)CBr.O=CO | 89.1 ± 2.1
CC(S)(C#N)OCO | CC(S)=C=N.O=CO | 57.5 ± 0.6
CC(/C=C/N)(CO)C(O)O | C/C(=C/CN)CO.O=CO | 55.2 ± 0.7
CC(/C=C/N)(CO)C(O)O | CC(/C=C/N)CO.O=CO | 84.5 ± 0.7